Isomers by computed energy, kcal/mol (gas phase, no zero-point energy; best shapes found; machine-learned potential)

C=C1C=C(CCO)O1  0
C#COC(=C)CCO  19 ± 1
C=C1CCOC[C]O1  39 ± 1

C=PN(C)CCC#N  0
C=C=NCP1CN1C  38 ± 1
C=C=NC/P=[N+](\[CH2-])C  49 ± 1
C=C1[N-]CP(=C)=[N+]1C  52 ± 2

CC(C)(C)/N=N/C(C)(O)Cl  0
CC(C)(C)N/N=C(/O)CCl  2 ± 1
CC(C)(C)/N=N/C(O)CCl  6 ± 1

C/C(F)=N\C=C\Cl  0
[C-]#[N+]C(C)(F)CCl  6 ± 1
CC1(F)N=C1CCl  19 ± 1
CC(F)(Cl)C1=NC1  26 ± 1
C/C(F)=N\[C]CCl  34 ± 1

C=C(C)C(C)SC#N  0
C[C@H]1CC[C@@H]1SC#N  3 ± 1
C[C@H]1[C@H]2C[C@@H]1S[C]N2  33 ± 1

CSC(P)C(=C=O)C=O  0
C#CC(=O)OC(P)SC  22 ± 1
CSC(P)OC#CC=O  46 ± 1

CCC=C=C(CC#N)SN  0
CC1=NC(C#CSN)CC1  2 ± 1
C=C=NC(C#CSN)CC  32 ± 1

CCC/C(=N/O)PN  0
CCCC(N=O)PN  14 ± 1
CCCC1(NO)NP1  22 ± 1

NCC1=CCCCS1  0
CC/C=C\C(=S)CN  18 ± 1
C=CCCC(=S)CN  19 ± 1
C=CC/C=C(\S)CN  21 ± 1

N=C1CCC(Cl)C1  0
N[C@H]1C=C[C@@H](Cl)C1  8 ± 1
Cl[C@H]1C[C@H]2N[C@H]2C1  20 ± 1